Computed reactant, transition state and product (gas phase, electronic energies; from a machine-learned potential, ±0.3 kcal/mol)

C[C@]1(O)C[C@H]1CO → CC(=O)C(C)CO

Reactant (Å):
C 0.040 2.076 0.695
C -0.168 0.840 -0.133
O 0.084 1.020 -1.504
C -1.231 -0.143 0.257
C 0.236 -0.488 0.418
C 0.824 -1.538 -0.468
O 0.466 -2.807 0.075
H 1.055 2.451 0.566
H -0.124 1.863 1.750
H -0.658 2.860 0.397
H -0.614 1.575 -1.857
H -1.819 0.050 1.141
H -1.744 -0.653 -0.546
H 0.624 -0.482 1.429
H 1.912 -1.433 -0.500
H 0.439 -1.422 -1.482
H 0.870 -3.487 -0.465

Transition state (Å), 66.9 kcal/mol above it:
C 0.138 2.110 0.739
C 0.086 0.942 -0.199
O 0.133 1.201 -1.523
C -1.244 -0.105 0.097
C 0.257 -0.407 0.355
C 0.851 -1.476 -0.510
O 0.258 -2.715 -0.137
H 1.157 2.497 0.684
H -0.081 1.833 1.767
H -0.537 2.891 0.401
H -1.034 0.790 -0.984
H -1.880 0.115 0.939
H -1.633 -0.798 -0.643
H 0.520 -0.465 1.404
H 1.933 -1.504 -0.357
H 0.657 -1.232 -1.556
H 0.611 -3.399 -0.706

Product (Å), at -22.5 kcal/mol:
C 0.421 2.130 0.894
C 0.727 1.037 -0.100
O 1.433 1.249 -1.064
C -1.423 -0.229 0.188
C 0.103 -0.322 0.144
C 0.574 -1.317 -0.896
O 0.076 -2.594 -0.512
H 1.184 2.899 0.824
H 0.357 1.745 1.910
H -0.545 2.573 0.648
H -1.811 0.122 -0.769
H -1.764 0.450 0.967
H -1.839 -1.214 0.384
H 0.451 -0.664 1.125
H 1.664 -1.318 -0.940
H 0.197 -1.027 -1.879
H 0.383 -3.239 -1.149

Bond lengths, start to saddle to product (Å; atoms in order): C2–C4 1.50, 1.72, 2.51; O3–H11 0.96, 1.35, 3.45; C4–H11 2.79, 1.42, 1.09